Easiest reactions found, calculated (gas phase, no zero-point energy; reactants and products apart; machine-learned potential, ±0.6 kcal/mol)

# CCC(N)(Cl)CCC=O
  CCC(=N)CCC=O.Cl   barrier 24 kcal/mol; ΔE = +15 kcal/mol
  C=CC(N)(Cl)CC.C=O   barrier 85 kcal/mol; ΔE = +33 kcal/mol
  C/C=C(/Cl)CCC=O.N   barrier 90 kcal/mol; ΔE = +22 kcal/mol
  C[C@H](N)[C@H](Cl)CCC=O   barrier 124 kcal/mol; ΔE = +5 kcal/mol
# CN1C[SiH2]1.C[Si](C)(N)N=S
  CN1[SiH2]CN([Si](C)(C)N)S1   barrier 6 kcal/mol; ΔE = -66 kcal/mol